Computed reactions and their energies (gas phase, no zero-point energy; products apart; machine-learned potential, ±3 kJ/mol)

reactant: CO[C@:1]1(C(C)(C)N)[S:2][C@H:3]1[CH3:4]
product: CO[C:1](C(C)(C)N)([CH:3]=[S:2])[CH3:4]
bonds: broken C1-S2, C3-C4; formed C1-C4
reaction energy: 18 kJ/mol

reactant: CO[C@:1]1(C(C)(C)N)[S:2][C@H:3]1C
product: CO/[C:1](C(C)(C)N)=[C:3](/C)[SH:2]
bonds: broken C1-S2, C3-H4; formed S2-H4
reaction energy: 24 kJ/mol

reactant: CO[C@:1]1(C(C)(C)N)[S:2][C@H:3]1C
product: CO[CH:1](C(C)(C)N)[C:3](C)=[S:2]
bonds: broken C1-S2, C3-H4; formed C1-H4
reaction energy: 0 kJ/mol

reactant: CO[C@]1(C(C)(C)N)[S:1][C@H:2]1[CH3:3]
product: COC(C(C)(C)N)([SH:1])[CH:2]=[CH2:3]
bonds: broken S1-C2, C3-H4; formed S1-H4
reaction energy: 26 kJ/mol

reactant: CC(C)(N)[C@@:2]1([O:1]C)S[C@H:3]1C
product: CC(C)(N)[C:2]1=[C:3](C)S1.C[OH:1]
bonds: broken O1-C2, C3-H4; formed O1-H4
reaction energy: 166 kJ/mol